Easiest reactions found, calculated (gas phase, no zero-point energy; products apart; closed-shell steps only; machine-learned potential)

CC1=C(O)C(N)CC1

| product | barrier (kcal/mol) | reaction energy (kcal/mol) | kind |
|---|---|---|---|
| C[C@@H]1CC[C@@H](N)C1=O | 70.3 ± 0.6 | -6.7 ± 0.6 |  |
| CC1=C(O)C=CC1.N | 73.3 ± 0.6 | 15.9 ± 0.6 | loss of ammonia |
| C[C@@H]1CC[C@H]2N[C@@]12O | 78.4 ± 0.6 | 16.3 ± 0.6 |  |
| C=C1CCC=C1O.N | 81.3 ± 0.6 | 17.3 ± 0.6 | loss of ammonia |
| CC(=C=O)CCCN | 89.7 ± 0.6 | 19.0 ± 0.6 |  |
| CC/C(C)=C(/O)C=N | 100.4 ± 0.6 | 9.2 ± 0.6 |  |
| C/C(=C\O)CCC=N | 105.5 ± 0.6 | 18.6 ± 0.6 |  |

CN1OCNC1N=S

| product | barrier (kcal/mol) | reaction energy (kcal/mol) | kind |
|---|---|---|---|
| CN(/C=N\S)OC=N | 42.4 ± 2.1 | -19.4 ± 2.1 |  |
| C=NC(N=S)NCO | 59.2 ± 2.1 | -27.1 ± 2.1 |  |
| C=NC(N=S)N(C)O | 64.7 ± 2.1 | 10.4 ± 2.1 |  |